Lowest calculated barriers found (gas phase, no zero-point energy; reactants and products apart; machine-learned potential)

{
 "reactant": "BO.N#CCCl",
 "reactions_kj_mol": [
  {
   "product": "OB/N=C/CCl",
   "barrier": 86,
   "reaction_energy": -140,
   "error": 2,
   "type": "addition"
  },
  {
   "product": "BN=C(O)CCl",
   "barrier": 115,
   "reaction_energy": -15,
   "error": 2
  },
  {
   "product": "B/N=C(/O)CCl",
   "barrier": 121,
   "reaction_energy": -14,
   "error": 2
  },
  {
   "product": "N#CC(Cl)BO.[H][H]",
   "barrier": 182,
   "reaction_energy": 2,
   "error": 2
  },
  {
   "product": "BOC(=N)CCl",
   "barrier": 217,
   "reaction_energy": -27,
   "error": 2,
   "type": "addition"
  },
  {
   "product": "CC#N.OBCl",
   "barrier": 266,
   "reaction_energy": -194,
   "error": 2
  }
 ]
}

* * *

{
 "reactant": "BO.N#Cc1ccc(C(F)(F)F)cc1",
 "reactions_kj_mol": [
  {
   "product": "N#CC1=CCC(C(F)(F)F)=CC1BO",
   "barrier": 188,
   "reaction_energy": -11,
   "error": 4,
   "type": "addition"
  },
  {
   "product": "N#CC1=CC(BO)C(C(F)(F)F)=CC1",
   "barrier": 188,
   "reaction_energy": -12,
   "error": 4,
   "type": "addition"
  },
  {
   "product": "N#C[C@@H]1C=C[C@](BO)(C(F)(F)F)C=C1",
   "barrier": 204,
   "reaction_energy": 12,
   "error": 4,
   "type": "addition"
  },
  {
   "product": "OBN=C=C1C=CC(C(F)(F)F)=CC1",
   "barrier": 206,
   "reaction_energy": 3,
   "error": 4,
   "type": "addition"
  },
  {
   "product": "BOC(=N)c1ccc(C(F)(F)F)cc1",
   "barrier": 217,
   "reaction_energy": -20,
   "error": 4,
   "type": "addition"
  },
  {
   "product": "BOC1(C(F)(F)F)C=CC(C#N)=CC1",
   "barrier": 286,
   "reaction_energy": 86,
   "error": 4,
   "type": "addition"
  }
 ]
}

* * *

{
 "reactant": "BO.CC(C)C#N",
 "reactions_kj_mol": [
  {
   "product": "CC(C)/C=N/BO",
   "barrier": 92,
   "reaction_energy": -118,
   "error": 2,
   "type": "addition"
  },
  {
   "product": "CC(C)C(=N)BO",
   "barrier": 171,
   "reaction_energy": -61,
   "error": 2,
   "type": "addition"
  }
 ]
}